Loss of nitrogen, calculated (gas phase, no zero-point energy; products apart; from a machine-learned potential)

(reaction energy, barrier; kJ/mol)
N=NC1(N)CN1>>N#N.N[C]CN  -125 ± 2  129 ± 2
C=C(C)C1(N=N)CC1>>CC(C)=C1CC1.N#N  -181 ± 2  75 ± 2
CCC(=C=NC)CN=N>>C=C(/C=N/C)CC.N#N  -273 ± 3  60 ± 3
N=NC1(N)CN1>>CC(=N)N.N#N  -328 ± 2  195 ± 2
N=NC1(N)CN1>>N#N.[NH3+][C-]1CN1  38 ± 2  143 ± 2
O=C1CCCN=N1>>N#N.O=C1CCC1  -161 ± 2  171 ± 9